Calculated reaction energies (gas phase, no zero-point energy; products in contact; ±0.6 kcal/mol)

From C/C(=N/[OH2+])C1CCC1
→ C[N+]#CC1CCC1.O: energy change -51.9 kcal/mol
→ CC#[N+]C1CCC1.O: energy change -52.9 kcal/mol
→ CCC/C=C(\C)N=[OH+]: energy change -1.3 kcal/mol
→ C/C(=[NH+]/O)C1CCC1: energy change -26.9 kcal/mol

From C/C(CCO)=N\[OH2+]
→ CC1=N[OH+]CC1.O: energy change -11.4 kcal/mol
→ C/C(CCO)=[NH+]\O: energy change -32.7 kcal/mol

From C/C(=N\[OH2+])c1ccc(C#N)cc1
→ C/C(=[NH+]\O)c1ccc(C#N)cc1: energy change -28.4 kcal/mol
→ C.N#Cc1ccc(C#[N+]O)cc1: energy change 18.4 kcal/mol

From C#C/C(C)=N/[OH2+]
→ C#C[N+]#CC.O: energy change -41.9 kcal/mol
→ C#CC#[N+]C.O: energy change -46.7 kcal/mol
→ C#C/C(C)=[NH+]/O: energy change -28.5 kcal/mol